Computed reactions and their energies (gas phase, electronic energies; products apart; closed-shell steps only; ±0.03 eV)

C=C[C@](C)(N)[C@H]1C[C@@H]1C

| product | reaction energy (eV) | kind |
|---|---|---|
| C/C=C(/C)N.CC1C=C1 | 1.95 |  |
| C=C[C@@]1(N)C[C@@H]1C(C)C | -0.01 |  |